Calculated relative energies of isomers, kJ/mol (gas phase, no zero-point energy; best shapes found)

| isomer | energy |
|---|---|
| C=C1CN(O)SC1=S | 0 |
| C=C(C)C(=S)SN=O | 44 ± 2 |
| CC1=C(SN=O)SC1 | 56 ± 2 |
| CC12CON1SC2=S | 81 ± 2 |
| CC1=C2SS2=NOC1 | 117 ± 3 |

---

| isomer | energy |
|---|---|
| C[C@H]1CCS[C@H](C)C1 | 0 |
| CCCC(C)CC=S | 84 ± 2 |
| C/C=C/C(C)CCS | 85 ± 2 |
| C/C=C\C(C)CCS | 88 ± 2 |

---

| isomer | energy |
|---|---|
| C/C=C/C(N)=C/S | 0 |
| C=C/C=C(/N)CS | 14 ± 2 |
| C[C@H]1C=C(N)[C@@H]1S | 41 ± 2 |
| C/C=C/C(=[NH2+])C[S-] | 68 ± 2 |
| CC/C=C(\[NH-])C=[SH+] | 200 ± 9 |

---

| isomer | energy |
|---|---|
| C[C@H]1CN(C)C(=N)[C@@H]1O | 0 |
| CC(C=O)C(=N)N(C)C | 60 ± 3 |
| C=CC(O)C(=N)N(C)C | 102 ± 3 |
| C[C@H]1N=C(N(C)C)[C@@H]1O | 117 ± 3 |
| C[C@H]1O[C@@H]1C(=N)N(C)C | 129 ± 3 |